Loss of acetaldehyde, calculated (gas phase, no zero-point energy; products apart, ions in contact; closed-shell steps only; from a machine-learned potential)

(barrier, reaction energy; kcal/mol)
CCON=C=C(P)COC | CC=O.COCC(P)C#N | 22 ± 1 | -50 ± 1
CNC(C)OC=O | CC=O.CNC=O | 45 ± 1 | 11 ± 1
CCN(CBr)C(C)O | CC=O.CCNCBr | 47 ± 1 | 14 ± 1
C/C=N\COCC | C=NCC.CC=O | 47 ± 1 | 7 ± 1
C=C(N)[C@H](OCC)[C@@H](C)N | C/C(N)=C/C(C)N.CC=O | 48 ± 1 | 2 ± 1
CCOC(C)/C(N)=C\F | C/C=C(\N)CF.CC=O | 51 ± 1 | 3 ± 1
C=C(S)/C(=C/C)C(C)O | CC=C=C(C)S.CC=O | 56 ± 1 | 24 ± 1
CCO/C(C)=C(/C)C(O)S | C/C=C(/C)C(O)S.CC=O | 78 ± 2 | 9 ± 1
CCCC(C)(S)CC=O | CC=O.CCCC(C)=S | 78 ± 1 | 17 ± 1
CC(=O)C(C=[NH2+])CCl | CC=O.[NH2+]=C/C=C\Cl | 79 ± 1 | 17 ± 1
C=C(S)/C(=C/C)C(C)O | C=C(S)/C=C/C.CC=O | 82 ± 1 | 10 ± 1
C[C@H](O)C[C@H](O)PCO | CC(O)PCO.CC=O | 99 ± 1 | 20 ± 1